Computed reactions, easiest found (gas phase, no zero-point energy; products apart; from a machine-learned potential)

From C=C(Br)[C@H]1S/C(=C\S)O[C@H]1C

| product | reaction energy (kcal/mol) | barrier (kcal/mol) | kind |
|---|---|---|---|
| C[C@H]1C=C(Br)C[C@H](S)C(=S)O1 | -0.9 ± 0.8 | 33.8 ± 0.8 | [3,3] sigmatropic shift |
| C=C(Br)[C@H]1S[C@@]2(CS2)O[C@H]1C | +3.1 ± 0.8 | 40.4 ± 0.8 |  |
| C=C(Br)C1[SH+]/C(=C\[S-])OC1C | +41.7 ± 0.9 | 45.2 ± 0.8 | [1,4] hydrogen shift |
| C=CC(SC(=O)CS)C(=C)Br | +0.7 ± 0.8 | 53.6 ± 0.8 |  |
| C=CC(S/C(O)=C\S)C(=C)Br | +18.0 ± 0.8 | 69.4 ± 0.8 |  |

* * *

From ClC12OCC=C1NS2

| product | reaction energy (kcal/mol) | barrier (kcal/mol) | kind |
|---|---|---|---|
| [S-]NC1=CC[O+]=C1Cl | +5.7 ± 2.1 | 15.9 ± 2.1 | ring opening |
| C=CC1(C(=O)Cl)NS1 | -22.6 ± 0.6 | 33.6 ± 0.6 |  |
| SNc1ccoc1Cl | -29.2 ± 0.6 | 47.8 ± 0.6 |  |
| Cl[C@]12OC[C@@H]3[C@H]1N3S2 | +1.6 ± 0.6 | 66.7 ± 2.1 |  |

* * *

From CC/N=C(\[NH-])O

| product | reaction energy (kcal/mol) | barrier (kcal/mol) | kind |
|---|---|---|---|
| CCNC(=N)[O-] | -13.1 ± 0.4 | 24.5 ± 0.4 | [1,3] hydrogen shift |

* * *

From CN(CN)P(Cl)C1BS1

| product | reaction energy (kcal/mol) | barrier (kcal/mol) | kind |
|---|---|---|---|
| C/[N+](CN)=P(/Cl)=C\B[S-] | +34.7 ± 2.1 | 39.1 ± 2.1 | ring opening |
| CN(CN)/P=C1/BS1.Cl | +36.3 ± 0.6 | 52.0 ± 0.6 | loss of hydrogen chloride |
| CN(CN)P(Cl)C1=[S+][BH2-]1 | +22.2 ± 0.6 | 53.3 ± 0.6 | [1,2] hydrogen shift |
| CNCN.Cl/P=C1\BS1 | +37.0 ± 0.6 | 55.4 ± 0.6 |  |
| C=N.CNP(Cl)C1BS1 | +19.3 ± 0.6 | 59.0 ± 0.6 |  |